Easiest computed reactions found for CC(=O)OCC(=O)F, by partner (electronic energies, gas phase; reactants and products apart; ±3 kJ/mol)

barrier and reaction energy in kJ/mol
hydrogen cyanide → CC(=O)O/C=C(/F)OC=N   203   87
pyrrole → CC(=O)OC[C@]1(F)O[C@H]2C=C[C@@H]1N2   137   90
hydrogen bromide → CC(=O)Br.O=C(F)CO   135   38
nitrone → CC(=O)OCC1(F)OCN(C)O1   35   -62
ethanol → CCOC(=O)COC(C)=O.F   117   -46
dimethylborane → CB(C)OC(F)COC(C)=O   39   -188
dimethylamine → CC(=O)OCC(O)(F)N(C)C   105   -33
isoprene → C=C=C(C)CC(O)(F)COC(C)=O   195   15